Isomers, calculated energies in kJ/mol (gas phase, electronic energies; best shapes found; from a machine-learned potential, ±3 kJ/mol)

isomer,energy
O=[N+]([O-])NC(=S)NBr,0
[O-]/[N+](O)=N\C(=S)NBr,54
N=[N+]([O-])OC(=S)NBr,68

isomer,energy
CN1N=CCC1O,0
C=NC(O)CC=N,6
C=CNN(C)C=O,28
C/N=N/CCC=O,50
CN/N=C\CC=O,51
C[NH+]1[N-]C=CC1O,122
C=C[N-]/[N+](C)=C\O,139

isomer,energy
CSSC(=O)C(C)CCl,0
CSS[C@]1(Cl)OC[C@@H]1C,108
CS[C@]1(Cl)SOC[C@@H]1C,128
CSS[C@@]1([C@H](C)Cl)CO1,129
CSOCC(C)C(=S)Cl,159

isomer,energy
C=C(C)NC1=NC(CC)S1,0
CC(C)=NC(=S)NC1CC1,3
C=C(C)NC(=S)NC1CC1,12
CC(C)=[NH+]/C([S-])=N/C1CC1,85
C=C(C)/N=C(\[S-])[NH2+]C1CC1,127
C=C(C)[NH2+]/C([S-])=N/C1CC1,130